Isomers by computed energy, kcal/mol (gas phase, electronic energies; best shapes found; ±0.6 kcal/mol)

C[C@H]1CNCS[C@@]1(C)F < CC[C@@H]1NCS[C@@]1(C)F < C[C@@H](CNC=S)[C@H](C)F < C=NC[C@H](C)[C@](C)(F)S < C=NCSC(C)(F)CC < C/C(F)=C(\C)CNCS < C=C(F)C(C)CNCS
0.0, 1.5, 2.1, 18.6, 19.3, 22.1, 23.5

C=C1C(=N)CC1=O < C=C1NCC1=C=O < O=C1CC2=C1CN2 < OC1=C2[CH-][NH+]=C2C1
0.0, 16.2, 47.9, 93.7

CC/C=C(/Br)CN < CC/C(=C/Br)CN < NCC1(CBr)CC1 < CCC1(CBr)CN1
0.0, 0.6, 4.7, 7.5

OCN1CCCC1CF < ON1CCCC(CF)C1 < CCCC(CF)CN=O
0.0, 24.4, 46.3

C=C1C=CC(F)S1 < F/C=C/C=C=CS < C=C=C[C@H]1S[C@@H]1F < C#C/C=C\C(F)S < FC=C=C/C=C/S < FC1CC=C=CS1
0.0, 35.4, 35.9, 36.6, 37.9, 39.8

C/N=C1\CCO\C1=C\O < C/N=C1/C(=C\O)OC1C < C=COC1CO/C1=N\C < CN=C=C1COC(C)O1 < CC1O/C(=C\O)[C]N1C < C=COC(=C=NC)CO
0.0, 21.2, 26.1, 26.2, 27.4, 41.5